Computed reactions and their energies (gas phase, no zero-point energy; products apart; ±0.6 kcal/mol)

Reactions of C=C([SiH3])C(Cl)(Cl)CCC

| product | reaction energy (kcal/mol) | kind |
|---|---|---|
| C=C([SiH3])/C(Cl)=C\CC.Cl | 15 | loss of hydrogen chloride |
| C=C([SiH3])/C(Cl)=C/CC.Cl | 14 | loss of hydrogen chloride |
| C=CC.CC([SiH3])=C(Cl)Cl | 24 | loss of propene |
| C=C1[SiH2]C(C)CC1(Cl)Cl.[H][H] | 14 | loss of hydrogen |
| C[C@H]1C[C@H]([SiH3])C(Cl)(Cl)C1 | -17 |  |


Reactions of CC1C=CN(C)N1

| product | reaction energy (kcal/mol) | kind |
|---|---|---|
| CC1CC=[N+](C)[N-]1 | 7 | hydrogen shift |
| C=N/C=C\C(C)N | -12 |  |
| CC1=C[CH-][NH+](C)N1 | 52 | hydrogen shift |
| C=C/C=C\N(C)N | 13 |  |


Reactions of CC(=O)CCNC(C)=O

| product | reaction energy (kcal/mol) | kind |
|---|---|---|
| CC1=NCCC(C)(O)O1 | 9 |  |
| CC(=O)N1CCC1(C)O | 16 |  |
| C=C(O)CCNC(C)=O | 14 | [1,3] hydrogen shift |
| C.CC(=O)CCN=C=O | 18 | loss of methane |
| C.CC(=O)NCC=C=O | 29 | loss of methane |
| C=NC(C)=O.CC(C)=O | 35 | loss of acetone |